Calculated reactions (gas phase, electronic energies; relative to separate molecules; machine-learned potential)

Reactions of BrC1=NCCO1.O=C=C1CC1F

| product | barrier (kJ/mol) | kind |
|---|---|---|
| O=C[C@]1([C@]2(Br)N=CCO2)C[C@@H]1F | 144 ± 4 | addition |
| O=C([C@H]1C[C@@H]1F)[C@]1(Br)N=CCO1 | 172 ± 4 | addition |
| O=C([C@H]1C[C@H]1F)[C@@]1(Br)N=CCO1 | 176 ± 4 | addition |

---

Reactions of O=C(F)C1=C(O)CON1

| product | barrier (kJ/mol) | kind |
|---|---|---|
| O=C1CON/C1=C(/O)F | 47 ± 3 | [1,5] hydrogen shift |
| F.O=C=C1NOCC1=O | 100 ± 3 | loss of hydrogen fluoride |
| N=C(C(=O)F)C1(O)CO1 | 184 ± 9 | [1,3] shift of a group |
| [O-]/C(F)=C1\[NH2+]OC=C1O | 271 ± 3 | hydrogen shift |

---

Reactions of CCC1(C#CC#CS)C=C1C

| product | barrier (kJ/mol) | kind |
|---|---|---|
| C=C=CC(=C=CC#CS)CC | 163 ± 3 |  |
| CCC1(C#CC=C=S)C=C1C | 172 ± 3 |  |
| C#CC#CS.C=C1C=C1CC | 296 ± 3 |  |

---

Reactions of CBC/C=C\N

| product | barrier (kJ/mol) | kind |
|---|---|---|
| C=CC(N)BC | 69 ± 2 | [1,3] shift of a group |
| CBC(C)C=N | 190 ± 2 |  |

---

Reactions of C=C1OCNO1.NC1NN2ON12

| product | barrier (kJ/mol) | kind |
|---|---|---|
| C=NOC(C)=O.NC1NN2ON12 | 163 ± 4 |  |

---

Reactions of C=CCC(C)P

| product | barrier (kJ/mol) | kind |
|---|---|---|
| C[C@H]1C[C@H](C)P1 | 207 ± 9 |  |
| CC1CCCP1 | 233 ± 2 |  |
| C=CC.C=CP | 247 ± 2 | loss of propene |
| C[C@H]1C[C@@H](C)P1 | 302 ± 2 |  |